Calculated relative energies of isomers, kJ/mol (electronic energies, gas phase; best shapes found; machine-learned potential, ±2 kJ/mol)

isomer,energy
C=C1OC(C)OP1,0
CC(=O)CC(=O)P,9
C=C(P)OC(C)=O,23
CC1(O)CC(=P)O1,80
C=C1OC(C)(O)P1,88
C=C(O)OC(=C)P,134

isomer,energy
CN(N)CCC(N)=O,0
CCC(N)(N=N)OC,110
COC1(N)CCN1N,132